Isomers, calculated energies in kJ/mol (gas phase, no zero-point energy; best shapes found)

FC1=CC(F)C=N1 < F/C=C1\C=NC1F < FC1=N[C@H]2[C@H](F)[C@@H]12 < FC1=CC(F)[C]N1 < FC1=N[C]C(F)C1
0, 96 ± 2, 146 ± 2, 154 ± 2, 225 ± 9

---

CC(=O)O/C=C\CC(N)=O < CC(=O)OC(=N)CCC=O ≈ CC(=O)OC1(N)CC=CO1 < C[C@H]1O[C@@H]2C=C[C@](N)(O1)O2
0, 41 ± 3, 41 ± 3, 125 ± 3

---

C=C(C)C1=C2C(=S)[C@H](C)C[C@@H]12 < C=C=C1C2=C(SC)[C@H](C)C[C@@H]12 < C=C=C1C2CC(C)C3[S+]([CH2-])C123
0, 105 ± 3, 233 ± 3

---

CN1C=CSC1 < CC/N=C\C=S < CN1CC1C=S < CN1[C]CSC1 < C[N+]1=CSC[CH-]1 < C=[N+]1[CH-]CSC1
0, 38 ± 2, 94 ± 2, 98 ± 2, 118 ± 2, 126 ± 2

---

CC1=C(CO)C(O)C1=S < CC(=C=S)/C(=C\O)CO < CC(=C=S)/C(=C/O)CO < C[C@H]1C(=S)[C@@H](O)[C@@]12CO2 < C[C@H]1C(=S)[C@@H]2O[C@]12CO < CC1=C(CO)C=C1SO
0, 6 ± 3, 11 ± 3, 64 ± 3, 77 ± 3, 208 ± 3

---

C[SiH2]N(C)CC(C)(N)CSN < CCN([SiH3])CC(C)(N)CSN < CN(C[SiH3])CC(C)(N)CSN
0, 45 ± 3, 134 ± 3